Lowest calculated barriers found (electronic energies, gas phase; reactants and products apart; closed-shell steps only; machine-learned potential)

{"reactant": "CBC/C=C/C", "reactions_kcal_mol": [{"product": "C=CC(C)BC", "barrier": 7, "reaction_energy": 3, "error": 1, "type": "[1,3] shift of a group"}, {"product": "BC.C=C=CC", "barrier": 41, "reaction_energy": 46, "error": 1}, {"product": "CC(C)C1BC1", "barrier": 55, "reaction_energy": 23, "error": 1}, {"product": "C/C=C/B(C)C", "barrier": 58, "reaction_energy": -15, "error": 1}]}


{"reactant": "ClC12NN1O2", "reactions_kcal_mol": [{"product": "N=NC(=O)Cl", "barrier": 6, "reaction_energy": -78, "error": 2}]}


{"reactant": "CCS[C@](N)(O)[Si@H]1BC1", "reactions_kcal_mol": [{"product": "CCSC(=O)[SiH]1BC1.N", "barrier": 38, "reaction_energy": -2, "error": 1, "type": "loss of ammonia"}]}


{"reactant": "CC1(F)OC=C1N=O", "reactions_kcal_mol": [{"product": "C/C(F)=C(\\C=O)N=O", "barrier": 21, "reaction_energy": -17, "error": 1, "type": "ring opening"}, {"product": "C=C(F)OC=C=NO", "barrier": 58, "reaction_energy": 8, "error": 1}, {"product": "CC1=C(N=O)C(F)O1", "barrier": 73, "reaction_energy": -2, "error": 1, "type": "[1,3] shift of a group"}]}


{"reactant": "N#CC1(PN)CC1", "reactions_kcal_mol": [{"product": "NPN=C=C1CC1", "barrier": 60, "reaction_energy": 31, "error": 1, "type": "[1,3] shift of a group"}, {"product": "CC/C(C#N)=P/N", "barrier": 61, "reaction_energy": -15, "error": 2}, {"product": "CCC(C#N)=[PH]=N", "barrier": 78, "reaction_energy": 17, "error": 1}, {"product": "N#CC1CC1.N=P", "barrier": 87, "reaction_energy": 36, "error": 1}, {"product": "N=C1NPC12CC2", "barrier": 91, "reaction_energy": 15, "error": 1}]}


{"reactant": "CN=C=CCC(C)Cl", "reactions_kcal_mol": [{"product": "C=CCC=C=NC.Cl", "barrier": 56, "reaction_energy": 22, "error": 1, "type": "loss of hydrogen chloride"}, {"product": "C/N=C/[C@H]1C[C@@]1(C)Cl", "barrier": 59, "reaction_energy": 0, "error": 2}, {"product": "C=C/C=N/C.C=CCl", "barrier": 64, "reaction_energy": 20, "error": 1}, {"product": "C=C/C=N\\C.C=CCl", "barrier": 65, "reaction_energy": 23, "error": 1}]}


{"reactant": "CN1COC(=O)C1Cl", "reactions_kcal_mol": [{"product": "C/N=C/C(=O)OCCl", "barrier": 73, "reaction_energy": 13, "error": 1}, {"product": "CN(C=O)C(Cl)C=O", "barrier": 78, "reaction_energy": 5, "error": 1}, {"product": "C=NC(Cl)C(=O)OC", "barrier": 85, "reaction_energy": 14, "error": 1}, {"product": "CN1COC(O)=C1Cl", "barrier": 85, "reaction_energy": 31, "error": 1, "type": "[1,3] hydrogen shift"}, {"product": "C=NCO/C(O)=C\\Cl", "barrier": 88, "reaction_energy": 38, "error": 1}, {"product": "CN(CO)C(Cl)=C=O", "barrier": 91, "reaction_energy": 40, "error": 1}]}


{"reactant": "C=C(C)C=C=O.FC1(F)C2=NC21", "reactions_kcal_mol": [{"product": "C=C(C)[C@H]1C(=O)[C@@]12N=CC2(F)F", "barrier": 2, "reaction_energy": -50, "error": 1}, {"product": "C[C@]1(C=C=O)C[C@]12N=CC2(F)F", "barrier": 4, "reaction_energy": -68, "error": 1}]}


{"reactant": "BC(C)C(=C=S)C(C)=O", "reactions_kcal_mol": [{"product": "C=C[BH2-]/C(C#[S+])=C(/C)O", "barrier": 35, "reaction_energy": 17, "error": 1}, {"product": "BC(C)/C(C=S)=C1/CO1", "barrier": 62, "reaction_energy": 35, "error": 1}, {"product": "CC1[BH2-][S+]=C/C1=C1\\CO1", "barrier": 63, "reaction_energy": 17, "error": 1}]}


{"reactant": "CC(=S)C1=C(Br)C1C", "reactions_kcal_mol": [{"product": "C/C=C(/Br)C1=C(C)S1", "barrier": 22, "reaction_energy": -5, "error": 1}, {"product": "CC1=C(Br)C/1=C(\\C)S", "barrier": 47, "reaction_energy": 6, "error": 1, "type": "[1,5] hydrogen shift"}, {"product": "CS/C(C)=C1C=C\\1Br", "barrier": 77, "reaction_energy": 15, "error": 1, "type": "[1,5] shift of a group"}]}


{"reactant": "C[C@H]1[C@@H](C)[C@H]1N=N", "reactions_kcal_mol": [{"product": "C=CC(C)/C=N/N", "barrier": 45, "reaction_energy": -9, "error": 1}]}


{"reactant": "CNC(C)(F)C=S", "reactions_kcal_mol": [{"product": "C=C(C=S)NC.F", "barrier": 36, "reaction_energy": 7, "error": 1, "type": "loss of hydrogen fluoride"}, {"product": "CNC(C)=C=S.F", "barrier": 43, "reaction_energy": 20, "error": 1, "type": "loss of hydrogen fluoride"}, {"product": "C/C(F)=C\\S.C=N", "barrier": 44, "reaction_energy": 22, "error": 1}, {"product": "CC1(F)CSCN1", "barrier": 51, "reaction_energy": -20, "error": 1}, {"product": "C[NH2+]C(C)(F)[C-]=S", "barrier": 64, "reaction_energy": 60, "error": 1, "type": "[1,3] hydrogen shift"}]}